Calculated barriers (gas phase, no zero-point energy; relative to separate molecules; from a machine-learned potential)

CNN1S[CH:2]=[CH:1]1.F[C@]1(Cl)C[C@H]1[SH:3]>>CNN1S[CH2:2][C@@H:1]1[S:3][C@@H]1C[C@]1(F)Cl
broken S3–H4; formed C1–S3, C2–H4
barrier 25 ± 1 kcal/mol

CNN1S[CH:2]=[CH:1]1.F[C@]1(Cl)C[C@H]1[SH:3]>>CNN1S[C@H:2]([S:3][C@@H]2C[C@]2(F)Cl)[CH2:1]1
broken S3–H4; formed C1–H4, C2–S3
barrier 39 ± 2 kcal/mol

---

C/C(=N/[OH:3])[CH2:1][O:2]CCN>>CC(N=[O:3])=[CH2:1].NCC[OH:2]
broken C1–O2, O3–H4; formed O2–H4
barrier 50 ± 1 kcal/mol

C/C([CH2:1][O:2][CH2:3]CN)=[N:4]/O>>CC(=[CH2:1])[NH:4]O.NC[CH:3]=[O:2]
broken C1–O2, C3–H5; formed N4–H5
barrier 59 ± 1 kcal/mol